Easiest reactions found, calculated (gas phase, no zero-point energy; products apart; closed-shell steps only; machine-learned potential, ±0.6 kcal/mol)

C/C=N/C/C(=N\C)NC

| product | reaction energy (kcal/mol) | barrier (kcal/mol) | kind |
|---|---|---|---|
| C=C(NC)NC.CC#N | +6.3 | 57.6 |  |
| C=NCC.CN=C=NC | +28.9 | 70.0 |  |
| C/C=N/CC(=N)N(C)C | +0.3 | 76.0 | [1,3] shift of a group |

OC1=C(Br)[C@H]2C[C@H]2N1

| product | reaction energy (kcal/mol) | barrier (kcal/mol) | kind |
|---|---|---|---|
| C=C/C=C(/Br)C(=N)O | -9.7 | 47.3 |  |
| N[C@@H]1C[C@@H]1C(Br)=C=O | +13.5 | 52.2 |  |
| OC1=NCCC=C1Br | -22.4 | 52.3 |  |
| CC1C=C(Br)C(O)=N1 | -24.7 | 54.3 |  |
| CC1C=NC(O)=C1Br | -16.4 | 76.8 |  |